Lowest calculated barriers found (gas phase, no zero-point energy; reactants and products apart; ±3 kJ/mol)

reaction, barrier, reaction energy (kJ/mol)
BC[SiH2]C=O.CC(P)(Cl)CN>>BC[SiH2][C@@H](O)NC[C@](C)(P)Cl  117  -55
CN[C@@]1(F)C[C@@H](O)[C@@H]1C>>C/N=C1\C[C@@H](O)[C@@H]1C.F  161  58
CN[C@@]1(F)C[C@@H](O)[C@@H]1C>>CN[C@](C)(F)[C@@H](C)C=O  323  -49
CN[C@@]1(F)C[C@@H](O)[C@@H]1C>>CCC(F)(CC=O)NC  325  -45